Computed reactions and their energies (gas phase, no zero-point energy; products apart, ions in contact; machine-learned potential, ±0.6 kcal/mol)

reaction, reaction energy (kcal/mol)
C[C@H]1OC(=O)[C@]1(F)Cl >> C/C=C(\F)Cl.O=C=O  -15.8
C[C@H]1OC(=O)[C@]1(F)Cl >> C=CO/C(O)=C(/F)Cl  +34.2
C[C@H]1OC(=O)[C@]1(F)Cl >> CC(=O)C(F)(Cl)C=O  +4.5
Cl[C@]12NC[C@H]1CO2 >> C=O.ClC1=CCN1  +20.5
Cl[C@]12NC[C@H]1CO2 >> C1N=C2OCC12.Cl  +46.5
C=C(C)C(=C/S)/C(C)=C\CN >> C=C(C)/C(C=S)=C(\C)CCN  +1.7
COCNCSC >> C=NCOC.CS  +20.1
COCNCSC >> C=O.CNCSC  +12.5
COCNCSC >> COC[NH+](C)C[S-]  +22.7
COCNCSC >> COC.CSC=N  +12.6
CC[C@](Cl)(C=O)N[C@@H](C)O >> CC/C(C=O)=[NH+]\C(C)O.[Cl-]  +7.7
CC[C@](Cl)(C=O)N[C@@H](C)O >> CC=O.CCC(=N)C=O.Cl  +28.5
CC[C@](Cl)(C=O)N[C@@H](C)O >> CC[C@@]1(Cl)N[C@@H](C)O[C@H]1O  -7.7
CC[C@](Cl)(C=O)N[C@@H](C)O >> CC=O.CCC(N)(Cl)C=O  +13.6
CC[C@](Cl)(C=O)N[C@@H](C)O >> C[C@@H](O)N[C@H](C=O)[C@@H](C)Cl  +4.9
CC[C@](Cl)(C=O)N[C@@H](C)O >> C/C=N/C(Cl)(C=O)CC.O  +12.9
CC[C@](Cl)(C=O)N[C@@H](C)O >> C/C=N\C(Cl)(C=O)CC.O  +18.2
CC[C@](Cl)(C=O)N[C@@H](C)O >> CC/C(Cl)=N/C(C)O.[C-]#[O+].[H][H]  +28.4
CB1COC(=S)C1(C)F >> CB(F)C1(C)COC1=S  -37.7
CB1COC(=S)C1(C)F >> C=C(F)C(=S)OCBC  +22.1
CB1COC(=S)C1(C)F >> CB1CC(C)(F)C(=S)O1  -46.3
CB1COC(=S)C1(C)F >> CB1COC(S)=C(F)C1  +7.8